Calculated relative energies of isomers, kcal/mol (electronic energies, gas phase; best shapes found; ±0.8 kcal/mol)

| isomer | energy |
|---|---|
| CO[C@@H]1C(=O)NC(=O)[C@@H]1CC#N | 0.0 |
| CO[C@@H]1C(=O)N=C(O)[C@@H]1CC#N | 17.4 |
| CO[C@@H]1C(=O)NC(=O)[C@@H]1C=C=N | 27.6 |
| COC(=C=O)C(CC#N)C(N)=O | 39.8 |

| isomer | energy |
|---|---|
| CO[C@@H]1S[C@@H]1/C=C\CN | 0.0 |
| CO/C=C/C(C=S)CN | 1.4 |
| CO[C@@H]1S[C@H]2[C@H](CN)[C@H]21 | 8.9 |